Loss of hydrogen fluoride: 15 computed examples (electronic energies, gas phase; products apart; closed-shell steps only; from a machine-learned potential)

barrier, reaction energy in kcal/mol
NCCC(Br)C(F)F → F.NCC/C(Br)=C/F: 74.1 ± 0.6, 22.3 ± 0.6
CC(Br)CF → C=C(C)Br.F: 67.6 ± 0.4, 12.9 ± 0.3
NCCC(Br)C(F)F → F.NCC/C(Br)=C\F: 69.0 ± 0.6, 22.1 ± 0.6
FC(CS)CCl → F.SC/C=C\Cl: 67.8 ± 0.4, 14.7 ± 0.4
FCCC([SiH3])Br → C=CC([SiH3])Br.F: 63.8 ± 0.4, 13.1 ± 0.4
C=C1OCC=C(ON)C1(N)F → C=C1OCC=C(ON)C1=N.F: 41.0 ± 0.8, 11.4 ± 0.8
FC1NCCNO1 → C1=NCCNO1.F: 35.3 ± 0.5, 10.0 ± 0.5
C=CCC(O)(F)C(C)(C)CC → C=C/C=C(/O)C(C)(C)CC.F: 57.9 ± 0.8, 21.9 ± 0.8
FC(F)CCBr → F.F/C=C\CBr: 68.5 ± 0.4, 22.2 ± 0.4
FC(CS)CCl → ClCC1CS1.F: 57.9 ± 0.4, 10.4 ± 0.4
CC#CC(C)(N)F → C=C(N)C#CC.F: 44.3 ± 0.5, 15.1 ± 0.5
OC1(F)C=CCO1 → F.OC1=C=CCO1: 60.0 ± 0.6, 57.4 ± 0.5
COC(=O)C(Br)CF → C=C(Br)C(=O)OC.F: 63.3 ± 0.6, 12.5 ± 0.6
C#CC(Br)CF → C#CC(=C)Br.F: 65.0 ± 0.4, 10.2 ± 0.4
COC(C)C(=O)F → COC(C)=C=O.F: 65.6 ± 0.5, 40.0 ± 0.5